[1,3] hydrogen shift, calculated (electronic energies, gas phase; closed-shell steps only; from a machine-learned potential)

(barrier; kJ/mol)
Cc1nc(F)sc1N → CC1N=C(F)SC1=N: 327 ± 2
C=C1CONC(=C)N1 → C=C1N=C(C)CON1: 257 ± 2
C=C(C)C(F)C(=O)N(C)O → CC(C)=C(F)C(=O)N(C)O: 364 ± 3
[BH3-]OC1=[NH+]C(=O)C(C#C)=C1 → BOC1C=C(C#C)C(=O)N1: 76 ± 3
C=C=NCCCC(O)=S → C=C=NCCCC(=O)S: 123 ± 3
COOC(C)C(N)=O → COO/C(C)=C(\N)O: 290 ± 2
CC#C/C(=C/O)CC → CC#CC(C=O)CC: 271 ± 1
CC/C(N)=C(/C)CC#N → C/C=C(\[NH3+])[C-](C)CC#N: 325 ± 3
O=C1NNC(F)SO1 → OC1=NNC(F)SO1: 227 ± 2
CNCC(C)(C=S)NC → CNCC(C)([C-]=S)[NH2+]C: 225 ± 3
CC(N)N(C)N(S)SCN → CC(N)[NH+](C)N([S-])SCN: 131 ± 3
CCCNC(C)[SiH3] → CCC[NH2+]C(C)[SiH2-]: 225 ± 2
CN(C#[NH+])CN → CN(C=N)C=[NH2+]: 185 ± 2
C=C1CONC(=C)N1 → C=C1CONC(C)=N1: 228 ± 2
C/C=C(\CC=O)SC → C/C=C(\C=C\O)SC: 288 ± 2